Easiest calculated reactions found for CCC1=CC(=O)OC1=O, by partner (electronic energies, gas phase; relative to separate molecules; ±0.6 kcal/mol)

- phosphaethene → C/C=C1\C(=O)OC(=O)C1CP (barrier 21 kcal/mol, reaction energy -22 kcal/mol)
- methanethiol → CCC1=CC(=O)OC1(O)SC (barrier 37 kcal/mol, reaction energy -4 kcal/mol)
- hydrogen fluoride → CCC1=CC(=O)OC1(O)F (barrier 37 kcal/mol, reaction energy -2 kcal/mol)
- ozone → CC[C@]12OOO[C@H]1C(=O)OC2=O (barrier 7 kcal/mol, reaction energy -46 kcal/mol)
- cyclopentadiene → CC[C@]12C(=O)OC(=O)[C@H]1[C@@H]1C=C[C@H]2C1 (barrier 13 kcal/mol, reaction energy -28 kcal/mol)
- furan → CCC1=CC(=O)O[C@]12O[C@@H]1C=C[C@H]2O1 (barrier 32 kcal/mol, reaction energy +15 kcal/mol)